Isomers, calculated energies in kcal/mol (gas phase, electronic energies; best shapes found; from a machine-learned potential)

NSC1=C(N)CCCC1 < NS[C@@]12CCC[C@]1(N)C2 < CCCC1(SN)CC1=N
0, 16 ± 1, 42 ± 1

CC(=O)NCCCC(=O)S < CC(=O)NCCCC(O)=S < C/C(O)=N/CCCC(=O)S < C/C(O)=N/CCCC(O)=S < CC1=NCCCC(O)(S)O1 < C=C1NCCCC(O)(S)O1
0, 2 ± 1, 15 ± 1, 17 ± 1, 23 ± 1, 32 ± 1

CCC(C)SCCBr ≈ CC(C)CSCCBr < [CH2-]C[S+](Br)C(C)CC
0, 0, 58 ± 2

C=C/C=C/C(=N)O < C=CC(C=N)C=O < C=C[C@@H]1[C@@H]2N[C@]12O
0, 16 ± 1, 68 ± 1

C[C@@H]1O[C@](C)(O)OC1=O < CC(=O)OC(=O)C(C)O < C=C(O)OC(=O)C(C)O
0, 5 ± 1, 25 ± 1

C=C(Cl)C(=O)/C=C\NC < C=C(Cl)C(=O)/C=C/NC < C=C(Cl)C(=O)C/C=N/C < C=N[C@@H]1C[C@]1(O)C(=C)Cl < C[N+]1=CCC([O-])=C(Cl)C1
0, 4 ± 1, 10 ± 1, 31 ± 1, 33 ± 1

NCNC(N)=S < N=C(S)NCN < N=C([S-])[NH2+]CN
0, 13 ± 1, 27 ± 1

N=C1O[C@@H](C=O)[C@]1(N)F < N/C(F)=C1\NOC=CO1 < N=C(O/C=C\[O-])C(=[NH2+])F
0, 50 ± 1, 53 ± 2

CC1N=CC(F)=CO1 < C/C=N\C=C(\F)C=O < C=C/N=C/C(F)C=O < C=C/N=C\C(F)C=O < C[C@@H]1N=C[C@@]1(F)C=O < C=CN1CC1(F)C=O
0, 6 ± 1, 10 ± 1, 13 ± 1, 14 ± 1, 23 ± 1

C[C@H]1[C@H](C)CS[C@@H]1C < C[C@@H]1CCSC[C@H]1C < C/C=C(\C)C(C)CS < C=C[C@@H](C)[C@H](C)CS ≈ C=C[C@H](C)[C@@H](C)SC
0, 1 ± 1, 20 ± 1, 23 ± 1, 23 ± 1